Isomers, calculated energies in kJ/mol (electronic energies, gas phase; best shapes found; ±3 kJ/mol)

C#CC1=C(N)C(=S)C1 < C#CC1=CC(=S)C1N < C=C=C1C=C([S-])C1=[NH2+] < C=C=C=CC([S-])=C=[NH2+]
0, 41, 66, 156

C[C@H]1C[C@@H](BCl)CN1C < C[C@H]1C[C@@H](Cl)BCN1C < CC1=[N+](C)C[BH2-]C(Cl)C1 < C=CCC(Cl)BCNC < BCN(C)C(C)/C=C/Cl
0, 117, 159, 192, 224

C#C[C@]1(Cl)CCSC[C@H]1C < C=C1[C@@]2(C)CSCC[C@@]12Cl < C#C[C@](Cl)(CC)[C@H](C)C=S < C#C[C@](Cl)(C=C)[C@H](C)CS ≈ C=C=C(Cl)CCSCC=C
0, 26, 82, 98, 98